Easiest reactions found, calculated (gas phase, no zero-point energy; reactants and products apart)

CC(=O)N/C=C\O.CO
  COC(C)=O.N/C=C\O   barrier 45.0 ± 0.6 kcal/mol, ΔE = 2.0 ± 0.6 kcal/mol
  CC(O)(CO)N/C=C\O   barrier 82.8 ± 0.6 kcal/mol, ΔE = 3.4 ± 0.6 kcal/mol

---

C#[N+][O-].CC(=O)/C=C/O
  CC(=O)[C@H]1C=NO[C@@H]1O   barrier 11.6 ± 0.6 kcal/mol, ΔE = -44.2 ± 0.6 kcal/mol
  CC(=O)C(C=O)/C=N\O   barrier 13.2 ± 0.6 kcal/mol, ΔE = -35.4 ± 0.6 kcal/mol
  CC(=O)[C@H]1ON=C[C@@H]1O   barrier 18.7 ± 0.7 kcal/mol, ΔE = -37.6 ± 0.6 kcal/mol
  CC1(/C=C/O)OC=NO1   barrier 18.8 ± 0.6 kcal/mol, ΔE = -30.7 ± 0.6 kcal/mol

---

C/C=C/C(=C=CN=O)C=O
  C[C@H]1ON=CC2=C(C=O)[C@@H]21   barrier 30.0 ± 2.1 kcal/mol, ΔE = 4.8 ± 0.7 kcal/mol

---

Br.O/C=C\Br
  OC(Br)CBr   barrier 24.1 ± 0.3 kcal/mol, ΔE = -19.2 ± 0.4 kcal/mol
  OCC(Br)Br   barrier 45.9 ± 0.4 kcal/mol, ΔE = -14.1 ± 0.4 kcal/mol
  Br/C=C\Br.O   barrier 49.7 ± 0.4 kcal/mol, ΔE = 0.4 ± 0.4 kcal/mol